Computed barriers for different R in [R]C=O with phosphaethene ([2+2] cycloaddition) (gas phase, no zero-point energy; relative to separate molecules; lowest routes found; machine-learned potential)

R = fluoro: C=P.O=CF → FC1CPO1

barrier, reaction energy (kJ/mol)
trimethylsilyl: 128 ± 2, -135 ± 2
chloromethyl: 140 ± 2, -131 ± 2
difluoromethyl: 157 ± 9, -139 ± 2
fluoro: 158 ± 1, -84 ± 1
mercapto: 150 ± 2, -93 ± 2
H: 144 ± 1, -131 ± 1
carboxymethyl: 139 ± 2, -117 ± 2